Lowest calculated barriers found (gas phase, no zero-point energy; products apart; closed-shell steps only; from a machine-learned potential)

{
  "reactant": "COC(Cc1ccc(Cl)cc1)(OC)C(F)(F)F",
  "reactions_kcal_mol": [
    {
      "product": "CO[C@@]1(C(F)(F)F)C[C@]2(C=CC(Cl)=CC2)CO1",
      "barrier": 115.9,
      "reaction_energy": 12.3,
      "error": 1.3
    }
  ]
}


{
  "reactant": "COC(Cc1ccc(C(F)(F)F)cc1)OC",
  "reactions_kcal_mol": [
    {
      "product": "C=O.COCCc1ccc(C(F)(F)F)cc1",
      "barrier": 92.1,
      "reaction_energy": 17.1,
      "error": 2.3,
      "type": "loss of formaldehyde"
    },
    {
      "product": "C.COC(=O)Cc1ccc(C(F)(F)F)cc1",
      "barrier": 99.0,
      "reaction_energy": -18.9,
      "error": 1.1,
      "type": "loss of methane"
    }
  ]
}


{
  "reactant": "COC(C)(OC)OC(C)=O",
  "reactions_kcal_mol": [
    {
      "product": "C=C(OC)OC.CC(=O)O",
      "barrier": 30.8,
      "reaction_energy": 19.2,
      "error": 0.4,
      "type": "loss of acetic acid"
    },
    {
      "product": "CC(=O)OC(C)=O.COC",
      "barrier": 71.4,
      "reaction_energy": 5.6,
      "error": 0.4
    },
    {
      "product": "C=C(OC)OC(C)=O.CO",
      "barrier": 72.4,
      "reaction_energy": 25.4,
      "error": 0.4,
      "type": "loss of methanol"
    },
    {
      "product": "C=C(O)OC(C)(OC)OC",
      "barrier": 76.0,
      "reaction_energy": 23.5,
      "error": 0.4,
      "type": "[1,3] hydrogen shift"
    }
  ]
}


{
  "reactant": "COC(C)(OC)[N+](=O)[O-]",
  "reactions_kcal_mol": [
    {
      "product": "C=C(OC)OC.O=NO",
      "barrier": 28.8,
      "reaction_energy": 19.3,
      "error": 0.6
    },
    {
      "product": "COC(C)(OC)ON=O",
      "barrier": 29.3,
      "reaction_energy": -3.5,
      "error": 0.6,
      "type": "[1,2] shift of a group"
    },
    {
      "product": "COC1(C)OCON1O",
      "barrier": 60.7,
      "reaction_energy": 1.1,
      "error": 0.8
    },
    {
      "product": "COC(C)=O.CON=O",
      "barrier": 64.9,
      "reaction_energy": -10.6,
      "error": 0.6
    }
  ]
}